Calculated reactions, lowest barriers found (gas phase, no zero-point energy; products apart; closed-shell steps only; from a machine-learned potential)

COC(=O)/C=C/C(N)O

| product | reaction energy (kcal/mol) | barrier (kcal/mol) |
|---|---|---|
| COC(=O)/C=C/C=O.N | 9.0 ± 0.6 | 40.8 ± 0.6 |
| COC(=O)/C=C/C=N.O | 10.2 ± 0.6 | 53.8 ± 0.7 |
| C=CC(=O)OC.NC=O | 0.7 ± 0.6 | 73.8 ± 0.6 |
| COC(O)=C=CC(N)O | 44.6 ± 0.6 | 76.8 ± 0.6 |
| CO.NC(O)C=C=C=O | 54.9 ± 0.6 | 84.3 ± 0.6 |

C[Si](C)(C)C(O)/C=C\C=O

| product | reaction energy (kcal/mol) | barrier (kcal/mol) |
|---|---|---|
| C[Si](C)(C)O/C=C\C=C/O | -27.7 ± 0.7 | 18.8 ± 0.7 |
| C[Si](C)(C)/C(O)=C\C=C/O | 2.5 ± 0.7 | 25.8 ± 0.7 |
| C[Si](C)(C)C(=O)C/C=C\O | -4.2 ± 0.7 | 34.4 ± 0.7 |
| C=[Si](C)C.O=CC/C=C\O | 47.9 ± 0.7 | 53.2 ± 0.8 |
| C[SiH](C)C.O=C=C/C=C\O | 25.7 ± 0.7 | 55.3 ± 0.7 |
| C[Si](C)(C)C=C=CC=O.O | 14.9 ± 0.7 | 70.4 ± 0.7 |
| C[Si](C)(C)/C=C\C=C=O.O | 8.2 ± 0.7 | 81.2 ± 2.2 |

O=C(Cl)/C=C/C(O)c1ccco1

| product | reaction energy (kcal/mol) | barrier (kcal/mol) |
|---|---|---|
| O/C(Cl)=C\[C@@H]1O[C@@H]1c1ccco1 | 25.7 ± 0.8 | 59.2 ± 0.8 |
| OC(Cl)=C=CC(O)c1ccco1 | 37.6 ± 0.8 | 79.9 ± 0.8 |
| O=C/C=C/C(=O)Cl.c1ccoc1 | 17.0 ± 0.8 | 81.9 ± 0.8 |
| C=CC(=O)Cl.O=Cc1ccco1 | 13.6 ± 0.8 | 86.8 ± 0.8 |

O=C(/C=C/C(O)[N+](=O)[O-])CO

| product | reaction energy (kcal/mol) | barrier (kcal/mol) |
|---|---|---|
| O=C/C=C/C(=O)CO.O=NO | 8.7 ± 0.8 | 27.0 ± 0.8 |
| O=NOC(/C=C/O)C(=O)CO | 4.6 ± 0.8 | 36.3 ± 0.8 |
| O=NOC(O)/C=C/C(=O)CO | -1.5 ± 0.8 | 56.8 ± 0.8 |
| O=C(C=C=CO)CO.O=NO | 30.9 ± 0.8 | 61.1 ± 0.8 |

C=C(C)C(O)/C=C/C=O

| product | reaction energy (kcal/mol) | barrier (kcal/mol) |
|---|---|---|
| C=C(C)[C@@H]1O[C@H]1/C=C\O | 14.1 ± 0.4 | 51.7 ± 0.4 |
| CC1=C(O)CC(C=O)C1 | -20.5 ± 0.4 | 54.7 ± 0.4 |
| C=C(C)[C@@]1(O)C[C@@H]1C=O | 3.0 ± 0.4 | 55.2 ± 0.4 |
| C[C@@H]1C[C@]1(O)/C=C/C=O | 5.4 ± 0.4 | 65.5 ± 0.4 |
| C=C(C)C=C=CC=O.O | 18.4 ± 0.4 | 74.9 ± 0.4 |
| C=C(C)C(=O)CCC=O | -16.6 ± 0.4 | 76.5 ± 0.4 |

NCC(=O)/C=C/C(O)C=O

| product | reaction energy (kcal/mol) | barrier (kcal/mol) |
|---|---|---|
| NCC(=O)/C=C/C=O.[C-]#[O+].[H][H] | 26.8 ± 0.7 | 66.3 ± 0.8 |
| NCC(=O)C[C@@H]1O[C@H]1C=O | 13.4 ± 0.7 | 73.1 ± 0.7 |
| NCC(O)=C=CC(O)C=O | 24.2 ± 0.7 | 75.0 ± 0.7 |
| NC/C(O)=C\C=C(/O)C=O | -2.7 ± 0.7 | 84.9 ± 0.7 |
| NC/C(=C\C=C\O)OC=O | 0.0 ± 0.7 | 85.8 ± 0.7 |
| C=CC(=O)CN.O=CC=O | 21.7 ± 0.7 | 97.0 ± 0.7 |
| C=O.NCC(=O)/C=C/C=O | 21.6 ± 0.7 | 104.9 ± 0.7 |